Loss of water, calculated (electronic energies, gas phase; products apart; closed-shell steps only; machine-learned potential, ±3 kJ/mol)

(reaction energy, barrier; kJ/mol)
C=CSC(O)O → C=CSC=O.O: 6, 179
CC(O)(O)N(O)C#CO → CC(=O)N(O)C#CO.O: -4, 180
CC[C@@](N)(CBr)[C@](N)(O)CN → CCC(N)(CBr)C(=N)CN.O: 48, 205
C[C@@]1(O)C[C@@H](F)[Si@@H]1N → C=C1C[C@@H](F)[Si@@H]1N.O: 54, 226
CC/C(S)=C(/S)C(C)O → C/C=C(\S)C(=S)CC.O: 29, 253
NC(O)CCNO → N/C=C/CNO.O: 74, 263
CN(C)OC1(O)CCCO1 → CN(C)OC1=CCCO1.O: 114, 264
O=CC1CCN(O)CS1 → O.O=CC1CCN=CS1: -107, 274
CNSC(C)(C)C(C)CO → C=C(C)C(C)(C)SNC.O: 34, 293
C[C@@H](O)C[C@@](C)(Cl)C(=O)F → C=CCC(C)(Cl)C(=O)F.O: 63, 301
C#C/C(F)=N\C(C)O → C#C/C(F)=N\C=C.O: 64, 305